[R]CS with phosphine: calculated barriers for 6 substituents R (gas phase, electronic energies; reactants and products apart; closed-shell steps only; lowest routes found; ±0.018 eV)

R = carboxymethyl: O=C(O)CCS.P → O=C(O)CCSP.[H][H]

| R | barrier (eV) | reaction energy (eV) |
|---|---|---|
| amino | 2.97 | 0.05 |
| methyl | 3.14 | 0.08 |
| carboxymethyl | 3.26 | 0.12 |
| propargyl | 3.22 | 0.10 |
| isopropyl | 3.00 | 0.07 |
| carbamoyl | 3.20 | 0.15 |